Calculated reaction energies (electronic energies, gas phase; relative to separate molecules; products apart, ions in contact; closed-shell steps only; ±3 kJ/mol)

Reactions of CP(C)CBr.[CH2-][S+](C)C
- CP(C)CC[S+](C)C.[Br-]: ΔE = -183 kJ/mol
- CCP(C)CBr.CSC: ΔE = -218 kJ/mol

---

Reactions of CC(Cl)(CN)SN
- CC(N)(CN)SCl: ΔE = -22 kJ/mol
- C=N.CC(Cl)SN: ΔE = +108 kJ/mol

---

Reactions of S=C=C=C1CCC=N1
- C=C/N=C1\CC1=C=S: ΔE = +156 kJ/mol
- S=C=CC1=CCC=N1: ΔE = -42 kJ/mol
- S=C=CC1=NC=CC1: ΔE = -50 kJ/mol

---

Reactions of CC1(C)CC[C@H](CO)[C@H]1S
- C=C1CCC(C)(C)C1S.O: ΔE = +45 kJ/mol
- CC(C)(C=S)CCCCO: ΔE = +79 kJ/mol
- CC1(C)CCC=C1S.CO: ΔE = +100 kJ/mol
- C=O.CC1(C)CCCC1S: ΔE = +90 kJ/mol
- CC1(C)CC[C@H](O)C[C@H]1S: ΔE = -22 kJ/mol

---

Reactions of C=C(C)N(C)P.N[C@]12CO[C@H]1C2
- CN(P)C(C)(C)N[C@]12CO[C@H]1C2: ΔE = -64 kJ/mol

---

Reactions of C/C=C(\C)NC(=C=NN)ON
- C/C=C(C)/N=C(/C#N)ON.N: ΔE = -161 kJ/mol

---

Reactions of CC(C)[C@]1(C)[C@@H](C)[C@@H]1N
- C=C(C(C)C)C(C)CN: ΔE = -17 kJ/mol

---

Reactions of CC1(Cl)CNO1.CNSC=C=O
- CNS[C@H]1NC[C@@](C)(Cl)OC1=O: ΔE = -347 kJ/mol

---

Reactions of C/C(N)=N\C(C)=C(/C)C=O
- C=C(/N=C(\C)N)/C(C)=C\O: ΔE = +28 kJ/mol
- C=C(N)/N=C(/C)C(C)C=O: ΔE = +61 kJ/mol
- CC(=N)N/C(C)=C(\C)C=O: ΔE = +9 kJ/mol
- CC1=NC(C)(N)C/C1=C\O: ΔE = -10 kJ/mol
- C=C(/N=C(\C)N)C(C)C=O: ΔE = +28 kJ/mol

---

Reactions of N[C@H]1S[C@]12CN[C@H]2C=O
- [NH2+]=C[C@]1([S-])CN[C@H]1C=O: ΔE = +58 kJ/mol
- N[C@@H]1CN[C@@H](C=O)C1=S: ΔE = -81 kJ/mol
- N/C(S)=C1/CNC1C=O: ΔE = +1 kJ/mol
- N=C[C@]1(S)CN[C@H]1C=O: ΔE = +9 kJ/mol

---

Reactions of CC1=C(F)CCC=N1
- CC1=NC=CCC1F: ΔE = -4 kJ/mol
- CC1=NCCC=C1F: ΔE = -2 kJ/mol
- C=C/N=C(/C)C(=C)F: ΔE = +89 kJ/mol
- CC1=NC[C@H]2C[C@@]12F: ΔE = +42 kJ/mol
- CC1=C=CCC=N1.F: ΔE = +232 kJ/mol

---

Reactions of C/C=C/OC(N=C(C)C)SC
- CS/C=N/C(C)(C)C(C)C=O: ΔE = -61 kJ/mol
- C/C=C/O/C=N/C(C)C.C=S: ΔE = +85 kJ/mol
- CS[C@H](N=C(C)C)[C@@H](C)C=O: ΔE = -64 kJ/mol
- C=CC.CSC(=O)N=C(C)C: ΔE = -48 kJ/mol
- C/C=C/OC.CC(C)=NC=S: ΔE = +69 kJ/mol
- C=CCOC(N=C(C)C)SC: ΔE = +17 kJ/mol